Computed activation energies (electronic energies, gas phase; relative to separate molecules; ±2 kJ/mol)

reactant: C[C:1](CCC=N)=[O:2].[SiH4:3]
product: C[CH:1](CCC=N)[O:2][SiH3:3]
bonds: broken Si3–H4; formed C1–H4, O2–Si3
barrier: 158 kJ/mol

reactant: CC(=O)CC[CH:1]=[NH:2].[SiH4:3]
product: CC(=O)CC[CH2:1][NH:2][SiH3:3]
bonds: broken Si3–H4; formed C1–H4, N2–Si3
barrier: 198 kJ/mol

reactant: CC(=O)CCC=[NH:1].[SiH4:2]
product: CC(=O)CC[CH-][NH2+:1][SiH3:2]
bonds: broken Si2–H3; formed N1–Si2, N1–H3
barrier: 217 kJ/mol

reactant: C[C:3](CC[CH:1]=[NH:2])=[O:4].[SiH4:5]
product: C[C@:3]1([OH:4])CC[C@H:1]1[NH:2][SiH3:5]
bonds: broken Si5–H6; formed C1–C3, N2–Si5, O4–H6
barrier: 226 kJ/mol

reactant: C[C:3](CC[CH:1]=[NH:2])=[O:4].[SiH4:5]
product: C[C@:3]1([O:4][SiH3:5])CC[C@H:1]1[NH2:2]
bonds: broken Si5–H6; formed C1–C3, N2–H6, O4–Si5
barrier: 229 kJ/mol

reactant: CC(=O)C[CH2:1]C=N.[SiH4:2]
product: CC(=O)C[CH:1](C=N)[SiH3:2].[H:3][H:4]
bonds: broken C1–H3, Si2–H4; formed C1–Si2, H3–H4
barrier: 344 kJ/mol